Easiest reactions found, calculated (electronic energies, gas phase; products apart; from a machine-learned potential)

O[C@]1(Cl)[C@@H](F)[C@H]1S

| product | barrier (kcal/mol) | reaction energy (kcal/mol) | kind |
|---|---|---|---|
| O=C(Cl)C(F)CS | 51.1 ± 2.1 | -31.9 ± 0.5 |  |
| OC(S)(Cl)/C=C\F | 52.9 ± 2.1 | -11.5 ± 0.5 |  |
| Cl.O=C1[C@H](S)[C@@H]1F | 53.4 ± 0.5 | 22.6 ± 0.5 | loss of hydrogen chloride |
| Cl.O[C]C(F)C=S | 67.6 ± 0.6 | 46.1 ± 0.5 | loss of hydrogen chloride |
| FC1C(S)=C1Cl.O | 76.7 ± 0.5 | 23.8 ± 0.5 | loss of water |

CCNOC(Cl)=C=C(C)C

| product | barrier (kcal/mol) | reaction energy (kcal/mol) | kind |
|---|---|---|---|
| CC(C)=CC(=O)Cl.CC=N | 20.0 ± 0.7 | -59.3 ± 0.7 |  |
| C=C(C)C#CONCC.Cl | 48.2 ± 0.7 | 24.4 ± 0.7 | loss of hydrogen chloride |